Lowest calculated barriers found (electronic energies, gas phase; products apart; machine-learned potential)

# C[C@@H]1C[C@@]2(ON1)O[C@H]2S

| product | barrier (kJ/mol) | reaction energy (kJ/mol) | kind |
|---|---|---|---|
| C[C@@H]1C[C@@](O)(C=S)ON1 | 153 ± 3 | -65 ± 3 |  |
| C=S.CC1CC(=O)ON1 | 259 ± 3 | -31 ± 3 |  |

* * *

# CC/C(C)=C(/CO)C(C)=C=O

| product | barrier (kJ/mol) | reaction energy (kJ/mol) | kind |
|---|---|---|---|
| CCC1(C)C(=O)C(C)=C1CO | 117 ± 2 | -31 ± 2 | ring closure (ring of 4) |
| CC1=C(CO)C(C)C(=O)CC1 | 244 ± 2 | -104 ± 2 |  |

* * *

# C/C(C(=O)Cl)=C1\CC1C

| product | barrier (kJ/mol) | reaction energy (kJ/mol) | kind |
|---|---|---|---|
| C=C1C(C)=C(Cl)OC1C | 146 ± 3 | -47 ± 3 | [1,5] shift of a group |
| CC(=C=O)C1=C(C)C1.Cl | 223 ± 3 | 171 ± 3 | loss of hydrogen chloride |
| C=C(C(=O)Cl)/C(C)=C\C | 231 ± 3 | -53 ± 3 |  |

* * *

# CC1(CN)CN=C(Br)CO1

| product | barrier (kJ/mol) | reaction energy (kJ/mol) | kind |
|---|---|---|---|
| C[C@]12CN[C@](Br)(CO1)NC2 | 229 ± 3 | -12 ± 3 |  |
| C=NC(=C)Br.CC(=O)CN | 251 ± 3 | 127 ± 3 | retro-[4+2] cycloaddition |
| C=C(CN)C/N=C(/Br)CO | 293 ± 3 | 61 ± 3 |  |
| C/C(=C/N=C(/Br)CO)CN | 312 ± 3 | 49 ± 3 |  |
| C/C(=C\N=C(\Br)CO)CN | 320 ± 3 | 60 ± 3 |  |
| Br.CC1(CN)CN=C=CO1 | 325 ± 3 | 262 ± 3 | loss of hydrogen bromide |
| C[C@@]12CN[C@@](Br)(CO1)[C@H]2N | 417 ± 3 | -15 ± 3 |  |
| C=N.CC1CN=C(Br)CO1 | 458 ± 3 | 103 ± 3 |  |

* * *

# C[C@@H]1CN[C@@H](O)CO[C@H]1Cl

| product | barrier (kJ/mol) | reaction energy (kJ/mol) | kind |
|---|---|---|---|
| C[C@H](CN)[C@H](Cl)OCC=O | 169 ± 3 | 37 ± 3 |  |
| CC1=COCC(O)NC1.Cl | 206 ± 3 | 87 ± 3 | loss of hydrogen chloride |
| C[C@@H]1CN=CCO[C@H]1Cl.O | 241 ± 3 | 53 ± 3 | loss of water |
| C[C@@H]1CNC=CO[C@H]1Cl.O | 260 ± 3 | 59 ± 3 | loss of water |
| C[C@@H]1C[NH2+][C@@H](O)[CH-]O[C@H]1Cl | 300 ± 3 | 268 ± 3 | hydrogen shift |
| C[C@@H](C=O)CN[C@@H](O)CCl | 311 ± 3 | 9 ± 3 |  |
| CO[C@@H](Cl)[C@H](C)CNC=O | 334 ± 3 | -36 ± 3 |  |
| C=C(O)NC[C@@H](C)[C@@H](O)Cl | 354 ± 3 | 7 ± 3 |  |

* * *

# C=C(N)C(C)(Br)COC

| product | barrier (kJ/mol) | reaction energy (kJ/mol) | kind |
|---|---|---|---|
| Br.C=C(N)/C(C)=C/OC | 168 ± 3 | 66 ± 3 | loss of hydrogen bromide |
| Br.C=C(N)C(=C)COC | 172 ± 3 | 89 ± 3 | loss of hydrogen bromide |
| COCC(C)(Br)C(C)=N | 274 ± 3 | -13 ± 3 | [1,3] hydrogen shift |
| C=C(NBr)C(C)COC | 318 ± 9 | 106 ± 3 |  |
| C[C@@]1(Br)COCC[C@H]1N | 464 ± 3 | -84 ± 3 |  |

* * *

# C/C(O)=C/C(=C=N)C(N)=O

| product | barrier (kJ/mol) | reaction energy (kJ/mol) | kind |
|---|---|---|---|
| C/C([O-])=C/C(=C=[NH2+])C(N)=O | 114 ± 3 | 82 ± 3 | [1,6] hydrogen shift |
| CC(=O)/C=C(\C=N)C(N)=O | 158 ± 3 | -46 ± 3 | [1,5] hydrogen shift |
| CC(=O)[C@@H]1C(=N)[C@H]1C(N)=O | 174 ± 3 | 38 ± 3 |  |
| C[C@@]1(O)OC(N)=C2C(=N)[C@@H]21 | 259 ± 3 | 192 ± 3 |  |
| C/C(O)=C/C1(C(N)=O)C=N1 | 283 ± 3 | 97 ± 3 |  |
| CC(O)C=C1C(=N)OC1=N | 369 ± 3 | 102 ± 3 |  |

* * *

# C=NC(O)(C=O)SC

| product | barrier (kJ/mol) | reaction energy (kJ/mol) | kind |
|---|---|---|---|
| C/N=C(/O)C=O.C=S | 163 ± 2 | 98 ± 3 |  |
| C=N.CSC(=O)C=O | 205 ± 2 | 45 ± 2 |  |
| C=N/C(O)=C/O.C=S | 205 ± 2 | 141 ± 2 |  |
| C=NC(=O)C=O.CS | 209 ± 2 | 69 ± 2 | loss of methanethiol |
| C#N.CS/C(O)=C\O | 226 ± 2 | 60 ± 2 | loss of hydrogen cyanide |
| C=NC(=O)SC.[C-]#[O+].[H][H] | 293 ± 2 | 71 ± 2 |  |